Isomers by computed energy, kcal/mol (gas phase, no zero-point energy; best shapes found; ±0.6 kcal/mol)

| isomer | energy |
|---|---|
| C=C(C)COC(C)=N | 0.0 |
| CC1=NC(C)(CO)C1 | 7.5 |
| C=C(C)OCC(C)=N | 8.8 |
| C[C@@]12CO[C@@](C)(C1)N2 | 10.2 |
| C=C1CC(C)(CO)N1 | 15.9 |
| CC1=CC(C)(CO)N1 | 18.1 |

---

| isomer | energy |
|---|---|
| CCN1CC=NOC1=O | 0.0 |
| O=C1CCNC/C=N\O1 | 14.4 |
| O=C1CCN1C/C=N\O | 15.9 |
| OC12CCN1CC=NO2 | 28.9 |